Isomers, calculated energies in kcal/mol (electronic energies, gas phase; best shapes found; ±0.7 kcal/mol)

CNN(C)CC=N  0
CN1CC(N)N1C  1
CN[NH+](C)C[C-]=N  64

---

COc1ccc(C)c(Cl)c1  0
CC1=CCC(=O)C(C)=C1Cl  4
COC1=C=C(Cl)C(C)=CC1  66
C=C/C(C)=C(/Cl)C#COC  75
COC1=C2C(Cl)=C(C)C2C1  93